Easiest reactions found, calculated (gas phase, no zero-point energy; relative to the pair in contact; products in contact; from a machine-learned potential)

# COOCc1ccc(C#N)cc1.O=N[O-]
→ CO.N#Cc1ccc(C=O)cc1.O=N[O-]: Ea = 19.7 ± 1.1 kcal/mol   ΔE -64.8 ± 1.1 kcal/mol
# COOCCCO.[N-]=[N+]=[N-]
→ OCCCOCO.[N-]=[N+]=[N-]: Ea = 21.9 ± 0.7 kcal/mol   ΔE -74.5 ± 0.7 kcal/mol
→ C=O.OCCCO.[N-]=[N+]=[N-]: Ea = 30.9 ± 0.7 kcal/mol   ΔE -60.7 ± 0.7 kcal/mol
→ C[O-].[N-]=[N+]=NOCCCO: Ea = 33.3 ± 0.7 kcal/mol   ΔE 22.1 ± 0.7 kcal/mol
→ CO[O-].[N-]=[N+]=NCCCO: Ea = 34.8 ± 0.7 kcal/mol   ΔE 24.2 ± 0.7 kcal/mol
→ COOCCCN=[N+]=[N-].[OH-]: Ea = 81.6 ± 0.8 kcal/mol   ΔE 33.0 ± 0.7 kcal/mol
# COOCB(O)O.O=[N+]=O
→ CO[N+](=O)[O-].OB(O)C=[OH+]: Ea = 29.0 ± 0.7 kcal/mol   ΔE -64.2 ± 0.7 kcal/mol
→ COOC(B(O)O)[N+](=O)O: Ea = 32.7 ± 2.1 kcal/mol   ΔE -32.6 ± 0.7 kcal/mol
# COOCCc1ccccc1.[O-]O
→ OO.[O-]COCCc1ccccc1: Ea = 9.9 ± 0.5 kcal/mol   ΔE -81.6 ± 0.5 kcal/mol
→ CO.O=CCc1ccccc1.[O-]O: Ea = 13.4 ± 0.5 kcal/mol   ΔE -76.1 ± 0.5 kcal/mol
→ CO[O-].OOCCc1ccccc1: Ea = 21.3 ± 0.5 kcal/mol   ΔE -3.9 ± 0.5 kcal/mol